Easiest reactions found, calculated (electronic energies, gas phase; reactants and products apart; closed-shell steps only; machine-learned potential)

C=C(CCl)N1NCCN=C1C
→ C=N.C=N/C(C)=N/C(=C)CCl: activation energy 45 ± 1 kcal/mol; reaction energy 17 ± 1 kcal/mol  (retro-[4+2] cycloaddition)
→ C=C=NCCN/N=C(/C)CCl: activation energy 64 ± 1 kcal/mol; reaction energy 21 ± 1 kcal/mol
→ C=C(CCl)/N=C(\C)NCC=N: activation energy 73 ± 1 kcal/mol; reaction energy -18 ± 1 kcal/mol
→ C=C=CCl.CC1=NNCCN1: activation energy 77 ± 1 kcal/mol; reaction energy 32 ± 1 kcal/mol
→ C=NC(C)N(N=C)C(=C)CCl: activation energy 81 ± 1 kcal/mol; reaction energy 24 ± 1 kcal/mol
→ C=C/N=C(/C)N(N)C(=C)CCl: activation energy 83 ± 2 kcal/mol; reaction energy 16 ± 1 kcal/mol
CC=C=C=C(OC)OC
→ C/C=C/C#COC.C=O: activation energy 55 ± 1 kcal/mol; reaction energy 18 ± 1 kcal/mol  (loss of formaldehyde)
C=C[C@H]1CC[C@H]1OCC
→ C=C.C=C/C=C\OCC: activation energy 57 ± 2 kcal/mol; reaction energy 19 ± 1 kcal/mol  (retro-[2+2] cycloaddition)
O=NCC1(O)C=CCO1
→ C=NO.O=C1C=CCO1: activation energy 25 ± 1 kcal/mol; reaction energy -16 ± 1 kcal/mol
→ C=NOC1C=C(O)OC1: activation energy 32 ± 1 kcal/mol; reaction energy -9 ± 1 kcal/mol  ([3,3] sigmatropic shift)
→ O=NCC(=O)/C=C\CO: activation energy 44 ± 1 kcal/mol; reaction energy 7 ± 1 kcal/mol
→ O.O=N/C=C1\C=CCO1: activation energy 56 ± 1 kcal/mol; reaction energy 4 ± 1 kcal/mol  (loss of water)
→ O.O=NCc1ccco1: activation energy 62 ± 1 kcal/mol; reaction energy 0 ± 1 kcal/mol  (loss of water)
CO[Si]1(O)C=C1.O=CC1SC1=O
→ CO[Si@@]1(O)[C@H]2C(=O)[C@H](C=O)S[C@H]21: activation energy 24 ± 1 kcal/mol; reaction energy -48 ± 1 kcal/mol
→ CSC(C=O)C(=O)O[Si]1(O)C=C1: activation energy 51 ± 1 kcal/mol; reaction energy -44 ± 1 kcal/mol
C[SiH](F)C(=N)CON
→ C/[Si](F)=C(\N)CON: activation energy 56 ± 1 kcal/mol; reaction energy 29 ± 1 kcal/mol  ([1,3] hydrogen shift)
→ C[SiH](F)C(=N)C=O.N: activation energy 59 ± 1 kcal/mol; reaction energy -33 ± 1 kcal/mol  (loss of ammonia)
→ CON.C[SiH](F)C#N: activation energy 98 ± 1 kcal/mol; reaction energy -1 ± 1 kcal/mol